Computed reactions, easiest found (electronic energies, gas phase; reactants and products apart; closed-shell steps only; ±0.6 kcal/mol)

reactant: C=NOCCN.CC(N)CF
product: CC(CF)NCNOCCN
barrier: 50.2 kcal/mol
reaction energy: -5.3 kcal/mol

---

reactant: CSC(=C(Cl)Cl)C(C)N
product: CSC1=C(Cl)NC1C.Cl
barrier: 59.6 kcal/mol
reaction energy: 21.4 kcal/mol

reactant: CSC(=C(Cl)Cl)C(C)N
product: C=CC(SC)=C(Cl)Cl.N
barrier: 74.9 kcal/mol
reaction energy: 15.2 kcal/mol